Isomers, calculated energies in eV (gas phase, no zero-point energy; best shapes found)

| isomer | energy |
|---|---|
| CCc1cc[nH]n1 | 0.00 |
| CCC1=NN=CC1 | 0.89 ± 0.02 |
| CCC1=CCN=N1 | 1.10 ± 0.02 |

| isomer | energy |
|---|---|
| CNC1=NOS/C1=C\O | 0.00 |
| C=N/C(=N\O)C(=S)CO | 0.15 ± 0.09 |
| C/N=C(\N=O)C(=S)CO | 1.04 ± 0.09 |

| isomer | energy |
|---|---|
| O=C(O)c1nnc[nH]1 | 0.00 |
| O=C(O)C1=NCN=N1 | 1.29 ± 0.03 |
| O=C([O-])C1=[NH+]CN=N1 | 2.59 ± 0.02 |

| isomer | energy |
|---|---|
| Cc1csc(CO)n1 | 0.00 |
| C/C=C/SC(O)C#N | 1.21 ± 0.02 |
| CC(C=S)N=C=CO | 2.58 ± 0.02 |

| isomer | energy |
|---|---|
| [BH3-][OH+]P(=O)(O)OC(=O)CCN | 0.00 |
| [BH3-]OP(=O)(O)OC(=[OH+])CCN | 0.20 ± 0.03 |
| [BH3-][OH+]P(=O)(O)O/C([O-])=C/C[NH3+] | 0.94 ± 0.04 |

| isomer | energy |
|---|---|
| COC1(S)CNC(=O)O1 | 0.00 |
| COC(O)(S)CN=C=O | 0.51 ± 0.03 |
| COC1(O)CN=C(O)S1 | 0.54 ± 0.03 |
| COC1(S)CN=C(O)O1 | 0.64 ± 0.03 |